Lowest calculated barriers found (electronic energies, gas phase; reactants and products apart; closed-shell steps only)

Start: ONC1=CSCN(O)C1
* C=NC/C(=C\SO)NO, activation energy 69.0 ± 2.1 kcal/mol   ΔE -8.5 ± 0.7 kcal/mol

Start: C#CN1CCN1.C=C(CS)NN
* C=C(C[SH+]/C=[C-]/N1CCN1)NN, activation energy 33.6 ± 0.8 kcal/mol   ΔE 17.5 ± 0.8 kcal/mol
* C=C(CSC(=C)N1CCN1)NN, activation energy 61.8 ± 2.2 kcal/mol   ΔE -46.2 ± 0.8 kcal/mol

Start: B/C(N)=N/O.C=CO/C=C/C
* C=COCC(C)B/C(N)=N/O, activation energy -2.1 ± 0.8 kcal/mol   ΔE -32.4 ± 0.8 kcal/mol
* C=C.CC(B/C(N)=N/O)C=O, activation energy 38.2 ± 0.8 kcal/mol   ΔE -24.7 ± 0.8 kcal/mol
* B/C(=N/O)NC(CC)OC=C, activation energy 61.1 ± 0.8 kcal/mol   ΔE -17.8 ± 0.8 kcal/mol